Calculated barriers (electronic energies, gas phase; closed-shell steps only)

reaction, barrier (kcal/mol)
C=C(/C(C)=C\C)/C(C)=N/O >> C=C/C(C)=C(C)/C(C)=N/O  40.2 ± 0.7
CSC(F)(Cl)ON >> C/[S+]=C(\Cl)O[NH-].F  49.1 ± 0.5
CSC(F)(Cl)ON >> CC(F)(ON)SCl  52.6 ± 0.5
CSC(F)(Cl)ON >> CF.NOC(=S)Cl  85.7 ± 0.5
CSC(F)(Cl)ON >> C[SH+][C-](F)Cl.N=O  95.0 ± 0.5
OCC1CSC1=S >> S[C@@]12OC[C@@H]1CS2  56.1 ± 0.5
OCC1CSC1=S >> C=CCO.S=C=S  56.7 ± 0.5
OCC1CSC1=S >> OCC1=C(S)SC1  57.5 ± 0.5
OCC1CSC1=S >> S=C1OCC1CS  59.4 ± 0.5
OCC1CSC1=S >> C=CCSC(O)=S  68.8 ± 0.5
OCC1CSC1=S >> OCC(=C=S)CS  72.0 ± 0.5
OCC1CSC1=S >> C=O.S=C1CCS1  95.4 ± 0.5
C[C@@](F)(CO[C@](N)(F)Cl)N=S >> CC(F)(COC(=N)F)N=S.Cl  27.5 ± 2.1
C[C@@](F)(CO[C@](N)(F)Cl)N=S >> C[C@@]1(F)CO[C@](F)(Cl)NSN1  32.1 ± 2.1
C[C@@](F)(CO[C@](N)(F)Cl)N=S >> CC(F)(COC(=N)Cl)N=S.F  43.6 ± 2.1
C[C@@](F)(CO[C@](N)(F)Cl)N=S >> C/C(=C/OC(N)(F)Cl)N=S.F  60.2 ± 2.1
C[C@@](F)(CO[C@](N)(F)Cl)N=S >> CC(F)(CO)N=S.N=C(F)Cl  64.4 ± 2.1
NC1CC=CN1 >> C1=CN=CC1.N  50.3 ± 0.4
NC1CC=CN1 >> N=CC/C=C\N  50.4 ± 0.4
NC1CC=CN1 >> N=CCCC=N  63.4 ± 0.4
NC1CC=CN1 >> N.c1cc[nH]c1  66.9 ± 0.4
NC1CC=CN1 >> NC1C=CC=N1.[H][H]  70.6 ± 0.4
NC1CC=CN1 >> C=CCNC=N  80.3 ± 0.4
C1=NPCCC1 >> C1=[NH+][P-]CCC1  51.9 ± 0.4
C1=NPCCC1 >> C1CCP=NC1  53.3 ± 0.4
C1=NPCCC1 >> N=CCCC=P  78.8 ± 0.5
C1=NPCCC1 >> C=CCCN=P  80.3 ± 0.5
C1=NPCCC1 >> C=P/N=C\CC  95.5 ± 2.0
CC[BH-](C)[O+](C)C(C)PS >> CC(P)S.CCB(C)OC  34.0 ± 0.7
CC[BH-](C)[O+](C)C(C)PS >> CCB(C)OC.CCPS  54.2 ± 0.7
CN([SiH3])C(C)(C)C#N >> C#N.C[C-](C)[N+](C)=[SiH2]  57.9 ± 0.6
CN([SiH3])C(C)(C)C#N >> C#N.C=[N+]([SiH3])[C-](C)C  59.9 ± 0.6
CN([SiH3])C(C)(C)C#N >> CN1[SiH2]N[C]C1(C)C  70.2 ± 0.6
CN([SiH3])C(C)(C)C#N >> CN1[SiH2]N=CC1(C)C  74.5 ± 0.6
CN([SiH3])C(C)(C)C#N >> CC1(C)[C]NCN1[SiH3]  76.2 ± 0.6